Computed barriers and reaction energies (electronic energies, gas phase; reactants and products apart; closed-shell steps only)

reactant: C=C[C@:1]1([CH3:2])CC[C@H](C)[O:3]1
product: C=C[C:1](CCC(C)[OH:3])=[CH2:2]
bonds: broken C1–O3, C2–H4; formed O3–H4
reaction energy: +10.9 ± 0.4 kcal/mol
barrier: 67.6 ± 0.4 kcal/mol

reactant: C=[CH:1][C@:2]1(C)CC[C@H](C)[O:3]1
product: C=[C:1]=[C:2](C)CCC(C)[OH:3]
bonds: broken C1–H4, C2–O3; formed O3–H4
reaction energy: +23.3 ± 0.4 kcal/mol
barrier: 74.8 ± 0.4 kcal/mol

reactant: C=C[C@:1]1(C)[CH2:2]C[C@H](C)[O:3]1
product: C=C/[C:1](C)=[CH:2]\CC(C)[OH:3]
bonds: broken C1–O3, C2–H4; formed O3–H4
reaction energy: +9.3 ± 0.4 kcal/mol
barrier: 80.3 ± 2.0 kcal/mol

reactant: C=[CH:1][C@:2]1(C)CC[C@H:3](C)[O:4]1
product: C=[CH:1][CH:3](C)CC[C:2](C)=[O:4]
bonds: broken C1–C2, C3–O4; formed C1–C3
reaction energy: -0.7 ± 0.4 kcal/mol
barrier: 95.1 ± 2.1 kcal/mol

reactant: CC[C:2]1([BH2:1])C[O:3][C:4]1=O
product: CC[C:2](C[O:3][BH2:1])=[C:4]=O
bonds: broken B1–C2, O3–C4; formed B1–O3
reaction energy: -17.1 ± 0.6 kcal/mol
barrier: 18.9 ± 0.6 kcal/mol

reactant: B[C:1]1(CC)[CH2:2][O:3][C:4]1=O
product: B[C:1](CC)=[CH2:2].O=[C:4]=[O:3]
bonds: broken C1–C4, C2–O3
reaction energy: -16.7 ± 0.6 kcal/mol
barrier: 35.3 ± 0.6 kcal/mol

reactant: NC(=[CH2:1])[S:2][C:3]1=[CH:4][CH2:5]1
product: NC([CH2:1][CH:4]=[C:3]=[CH2:5])=[S:2]
bonds: broken S2–C3, C4–C5; formed C1–C4
reaction energy: -35.4 ± 0.5 kcal/mol
barrier: 39.8 ± 0.6 kcal/mol

reactant: NC(=[CH2:1])[S:2][C:3]1=[CH:4][CH2:5]1
product: NC([CH2:1][CH2:5][C:3]#[CH:4])=[S:2]
bonds: broken S2–C3, C4–C5; formed C1–C5
reaction energy: -35.6 ± 0.5 kcal/mol
barrier: 39.9 ± 0.5 kcal/mol

reactant: C=C(SC1=[CH:2]C1)[NH2:1]
product: C=C([S+]=C1C[CH2:2]1)[NH-:1]
bonds: broken N1–H3; formed C2–H3
reaction energy: +30.2 ± 2.1 kcal/mol
barrier: 46.7 ± 0.5 kcal/mol

reactant: C=[C:1]([NH2:2])[S:3]C1=[CH:4]C1
product: C1C(=[S:3])[CH2:4]1.C=[C:1]=[NH:2]
bonds: broken C1–S3, N2–H5; formed C4–H5
reaction energy: +12.7 ± 0.5 kcal/mol
barrier: 50.0 ± 0.5 kcal/mol

reactant: NC(=[CH2:1])[S:2][C:3]1=C[CH2:4]1
product: C1=[C:3]=[CH:4]1.NC([CH3:1])=[S:2]
bonds: broken S2–C3, C4–H5; formed C1–H5
reaction energy: +31.6 ± 0.5 kcal/mol
barrier: 54.9 ± 0.5 kcal/mol

reactant: C=[C:1]([NH2:2])[S:3]C1=CC1
product: C1=C([SH:3])C1.C=[C:1]=[NH:2]
bonds: broken C1–S3, N2–H4; formed S3–H4
reaction energy: +28.2 ± 0.5 kcal/mol
barrier: 60.2 ± 0.5 kcal/mol

reactant: C/C([OH:1])=[N:2]/C(C)(C)N=O
product: CC(=[O:1])[NH:2]C(C)(C)N=O
bonds: broken O1–H3; formed N2–H3
reaction energy: -17.2 ± 0.6 kcal/mol
barrier: 41.2 ± 0.7 kcal/mol

reactant: C/C(=N/[C:2](C)(N=O)[CH3:3])[OH:1]
product: CC(/N=[C:2](/C)N=O)=[O:1].[CH4:3]
bonds: broken O1–H4, C2–C3; formed C3–H4
reaction energy: +12.6 ± 2.1 kcal/mol
barrier: 60.1 ± 0.7 kcal/mol

reactant: CC(C)(N=O)/[N:2]=C(\O)[CH3:1]
product: CC(C)(N=O)[NH:2]C(O)=[CH2:1]
bonds: broken C1–H3; formed N2–H3
reaction energy: +9.1 ± 0.6 kcal/mol
barrier: 67.3 ± 0.7 kcal/mol

reactant: CC(C)(N=O)/N=[C:2](/[CH3:1])[OH:3]
product: CC(C)(N=O)N=[C:2]=[CH2:1].[OH2:3]
bonds: broken C1–H4, C2–O3; formed O3–H4
reaction energy: +32.1 ± 0.6 kcal/mol
barrier: 73.3 ± 0.6 kcal/mol

reactant: CC(C)(N=O)/N=[C:2](/[CH3:1])[OH:3]
product: CC(C)(N=O)N=[C:2]=[O:3].[CH4:1]
bonds: broken C1–C2, O3–H4; formed C1–H4
reaction energy: -3.2 ± 0.6 kcal/mol
barrier: 82.8 ± 0.7 kcal/mol

reactant: C=Cc1c[cH:1]cc([SiH3:3])[cH:2]1
product: C=CC1=C[CH2:1]C=C2[CH:2]1[SiH2:3]2
bonds: broken Si3–H4; formed C1–H4, C2–Si3
reaction energy: +52.1 ± 0.7 kcal/mol
barrier: 103.8 ± 0.6 kcal/mol

reactant: C[C@:1]1([Cl:2])[C@H:3](F)[C@@:4]1(CCl)[NH2:5]
product: C/[C:1](=[CH:3]\F)[C:4](CCl)=[NH:5].[ClH:2]
bonds: broken C1–Cl2, C3–C4, N5–H6; formed Cl2–H6
reaction energy: +0.6 ± 0.6 kcal/mol
barrier: 27.5 ± 0.6 kcal/mol

reactant: C[C@]1(Cl)[C@H](F)[C@:1]1([NH2:2])[CH2:3]Cl
product: C[C@]1(Cl)[C@H](F)[C:1]1=[NH:2].Cl[CH3:3]
bonds: broken C1–C3, N2–H4; formed C3–H4
reaction energy: +36.8 ± 0.6 kcal/mol
barrier: 117.9 ± 0.6 kcal/mol

reactant: NC(/C=[CH:3]\[c:2]1cccc(-c2ccncc2)[cH:1]1)=[O:4]
product: NC1=C[C@H:3]2[C@@H:1]3C(c4ccncc4)=CC=C[C@@:2]32[O:4]1
bonds: formed C1–C3, C2–O4
reaction energy: +46.3 ± 1.2 kcal/mol
barrier: 68.4 ± 1.3 kcal/mol

reactant: CN[C:3]#C[NH:4]N.C[SiH2][C:1](C)=[NH:2]
product: CN[C:3](=C=[N:4]N)[C:1](C)([SiH2]C)[NH2:2]
bonds: broken N4–H5; formed C1–C3, N2–H5
reaction energy: -37.0 ± 0.8 kcal/mol
barrier: 16.6 ± 0.8 kcal/mol

reactant: CC(=N)[SiH2][CH3:1].CN[C:2]#C[NH:3]N
product: CC(=N)[SiH2][CH3:1].CN[CH:2]=C=[N:3]N
bonds: broken C1–H4, N3–H5; formed C1–H5, H4–C2
reaction energy: -15.4 ± 0.8 kcal/mol
barrier: 45.6 ± 0.8 kcal/mol

reactant: C[NH:4]C#CNN.C[SiH2][C:1]([CH3:2])=[NH:3]
product: C[NH:4]C#CNN.C[SiH2][C:1]#[N:3].[CH4:2]
bonds: broken C1–C2, N3–H5, N4–H6; formed C2–H6, H5–N4
reaction energy: -7.1 ± 0.8 kcal/mol
barrier: 69.8 ± 0.8 kcal/mol